Partners for CC(=O)C/C=C/N(C)C: lowest computed barriers found (electronic energies, gas phase; relative to separate molecules)

barrier and reaction energy in kcal/mol
silane → CC(C/C=C/N(C)C)O[SiH3]   36.3 ± 0.7   -37.6 ± 0.7
hydrogen bromide → CC(=O)CCC(Br)N(C)C   0.9 ± 0.7   -24.9 ± 0.7
ozone → CC(=O)C[C@H]1OOO[C@@H]1N(C)C   -3.1 ± 0.9   -56.2 ± 0.9
ammonia → CN(C)/C=C/CC(C)(N)O   33.1 ± 0.7   -8.2 ± 0.7
hydroxylamine → CC(=O)CCC(ON)N(C)C   37.6 ± 0.8   -18.1 ± 0.8
phosphine → CC(=O)CCC(P)N(C)C   44.0 ± 2.1   -17.5 ± 0.7
nitrone → CC(=O)C[C@H]1CN(C)O[C@@H]1N(C)C   11.8 ± 1.0   -30.5 ± 0.9
hydrogen cyanide → C/C(=C/C=C/N(C)C)OC=N   37.0 ± 0.8   -3.1 ± 0.8